Calculated reactions (gas phase, no zero-point energy; relative to the pair in contact; ±0.4 kcal/mol)

{
  "reactant": "N#C[CH-]Br.O",
  "reactions_kcal_mol": [
    {
      "product": "[NH-]/C(O)=C/Br",
      "barrier": 50.6,
      "type": "addition"
    }
  ]
}